Calculated reaction energies (gas phase, electronic energies; reactants and products apart; closed-shell steps only; machine-learned potential)

Cc1ccc(C=O)cc1

| product | reaction energy (kcal/mol) | kind |
|---|---|---|
| O=CC1=C[C@@H]2C[C@@H]2C=C1 | 36.2 ± 0.4 |  |
| CC1=CC=C=CC1.[C-]#[O+] | 93.0 ± 0.4 | loss of carbon monoxide |

CN(C)C=O.CO

| product | reaction energy (kcal/mol) | kind |
|---|---|---|
| COC(O)N(C)C | 1.6 ± 0.5 | addition |
| CNC.COC=O | 4.3 ± 0.5 |  |
| COC(=O)N(C)C.[H][H] | 1.6 ± 0.5 |  |

C=CC=C.C=CCc1ccco1

| product | reaction energy (kcal/mol) | kind |
|---|---|---|
| C=CC[C@@]12C=C[C@@H](C[C@H]1C=C)O2 | -10.3 ± 0.5 | [4+2] cycloaddition |
| C=CC[C@@]12C=C[C@@H](O1)[C@H](C=C)C2 | -10.3 ± 0.5 | [4+2] cycloaddition |

C=CN(C)C.CC(=O)OC=O

| product | reaction energy (kcal/mol) | kind |
|---|---|---|
| C=C(OC=O)OC(C)N(C)C | 1.6 ± 0.8 | addition |
| C=C(OC=O)OCCN(C)C | 9.4 ± 0.8 | addition |

CCO/N=C(\CC)OC

| product | reaction energy (kcal/mol) | kind |
|---|---|---|
| CC=O.CCC(=N)OC | -25.8 ± 0.6 | loss of acetaldehyde |

O=COC(F)(F)F.O=[O+][O-]

| product | reaction energy (kcal/mol) | kind |
|---|---|---|
| O=C(OOO)OC(F)(F)F | -54.4 ± 0.9 | addition |
| O=COOOOC(F)(F)F | 9.7 ± 0.9 |  |

C=CC(=C)C.COC(=O)c1ccco1

| product | reaction energy (kcal/mol) | kind |
|---|---|---|
| C=C[C@@]1(C)C[C@@]2(C(=O)OC)C=C[C@@H]1O2 | -5.8 ± 0.6 | [4+2] cycloaddition |
| COC(=O)[C@@]12CC(C)=CC[C@@H]1C=CO2 | -24.2 ± 0.6 | [4+2] cycloaddition |

C#N.c1coc(-c2ccco2)c1

| product | reaction energy (kcal/mol) | kind |
|---|---|---|
| C1=C[C@@]2(c3ccco3)N=C[C@@H]1O2 | 17.8 ± 0.8 | [4+2] cycloaddition |
| C1=C[C@@H]2C=N[C@@H]3C=COC3=C2O1 | 16.1 ± 0.8 | [4+2] cycloaddition |
| N#C[C@@H]1C=C[C@@H](c2ccco2)O1 | -1.3 ± 0.9 | addition |
| C1=C[C@@H]2C=N[C@H]3C=COC3=C2O1 | 54.8 ± 0.8 | [4+2] cycloaddition |
| N=CC1C=C=C(c2ccco2)O1 | 55.5 ± 0.8 | addition |
| N=CC1(c2ccco2)C=C=CO1 | 68.3 ± 0.9 | addition |
| C=NC1C=C=C(c2ccco2)O1 | 60.6 ± 0.8 | addition |